Calculated reactions, lowest barriers found (gas phase, no zero-point energy; reactants and products apart)

reactant: C=CCNC.OC(O)=CC=S
product: CNCC1CC(O)(O)C=CS1
reaction energy: -26 ± 1 kcal/mol
barrier: 21 ± 1 kcal/mol

reactant: C=CCNC.OC(O)=CC=S
product: CNC[C@H](C)[C@@H](C=S)C(=O)O
reaction energy: -28 ± 1 kcal/mol
barrier: 26 ± 1 kcal/mol

reactant: C=CCNC.OC(O)=CC=S
product: C=CCC(C=S)C(=O)O.CN
reaction energy: -8 ± 1 kcal/mol
barrier: 27 ± 1 kcal/mol

reactant: C=CCNC.OC(O)=CC=S
product: CNC[C@H](C)[C@H](C=S)C(=O)O
reaction energy: -28 ± 1 kcal/mol
barrier: 30 ± 1 kcal/mol

reactant: C=CCNC.OC(O)=CC=S
product: CNCCCC(C=S)C(=O)O
reaction energy: -27 ± 1 kcal/mol
barrier: 30 ± 1 kcal/mol

reactant: C=CCNC.OC(O)=CC=S
product: C=C/C=N/C.OC(O)/C=C\S
reaction energy: 13 ± 1 kcal/mol
barrier: 34 ± 1 kcal/mol

reactant: C=C/C=C\C#N.CN(C)C
product: CN(C)CC/C=C\CC#N
reaction energy: -18 ± 1 kcal/mol
barrier: 50 ± 2 kcal/mol

reactant: BO.CS/C=C\C#N
product: CSCC(BO)C#N
reaction energy: -32 ± 1 kcal/mol
barrier: 19 ± 1 kcal/mol

reactant: BO.CS/C=C\C#N
product: [BH2-]=N/C(O)=C\C=[S+]\C
reaction energy: -2 ± 1 kcal/mol
barrier: 29 ± 1 kcal/mol

reactant: BO.CS/C=C\C#N
product: CSC1C=C=N[BH2-][OH+]1
reaction energy: 41 ± 1 kcal/mol
barrier: 46 ± 1 kcal/mol

reactant: BO.CS/C=C\C#N
product: BOC(=N)/C=C\SC
reaction energy: -3 ± 1 kcal/mol
barrier: 52 ± 1 kcal/mol

reactant: BO.CS/C=C\C#N
product: BOC(C#N)CSC
reaction energy: -8 ± 1 kcal/mol
barrier: 63 ± 1 kcal/mol

reactant: C#C/C=C/C#N.N
product: C=C=CC(N)C#N
reaction energy: -11 ± 1 kcal/mol
barrier: 47 ± 1 kcal/mol

reactant: CC=C=CN(S)NS
product: C/C=C/C=[N+](/[S-])NS
reaction energy: -22 ± 1 kcal/mol
barrier: 30 ± 1 kcal/mol

reactant: CC=C=CN(S)NS
product: C/C=C/[CH-]/[N+](S)=N/S
reaction energy: -3 ± 1 kcal/mol
barrier: 32 ± 1 kcal/mol

reactant: CC=C=CN(S)NS
product: CC=C=C[NH+](S)N[S-]
reaction energy: 33 ± 1 kcal/mol
barrier: 39 ± 1 kcal/mol

reactant: CC=C=CN(S)NS
product: CC=C=CN([S-])[NH2+]S
reaction energy: 30 ± 1 kcal/mol
barrier: 39 ± 1 kcal/mol

reactant: C=C(C)/C=C/C#N
product: CC1=CC(C#N)C1
reaction energy: 11 ± 1 kcal/mol
barrier: 45 ± 1 kcal/mol

reactant: C=C(C)/C=C/C#N
product: C=C1CC1C=C=N
reaction energy: 51 ± 1 kcal/mol
barrier: 107 ± 1 kcal/mol

reactant: C=C(C)/C=C/C#N
product: C=C(C)C=C=C=N
reaction energy: 39 ± 1 kcal/mol
barrier: 108 ± 1 kcal/mol

reactant: C=C(C)/C=C/C#N
product: C#CC(=C)C.[C-]#[NH+]
reaction energy: 61 ± 1 kcal/mol
barrier: 121 ± 1 kcal/mol

reactant: C=C(C)/C=C/C#N
product: C#CC.C=CC#N
reaction energy: 43 ± 1 kcal/mol
barrier: 139 ± 1 kcal/mol